[1,3] hydrogen shift: 25 computed examples (gas phase, no zero-point energy; closed-shell steps only)

reaction energy in kJ/mol
C[C@]12C[C@H]1C(=O)[C@@]2(F)N=O>>C[C@@]12CC1=C(O)[C@@]2(F)N=O  212 ± 3
CC1COC=C(N)O1>>CC1COCC(=N)O1  -30 ± 2
CC1=[S+]C[SiH2][BH-]1N=C=N>>CC1=[S+]C[SiH2]/[B-]1=N/C=N  62 ± 3
C=CC(N)C1CC1>>C=CC([NH3+])[C-]1CC1  306 ± 2
COC(=O)CCC(C)N[N+](=O)[O-]>>COC(=O)CCC(C)/N=[N+](\[O-])O  38 ± 4
CC/C(=C/O)CS>>CCC(C=O)CS  -22 ± 2
O=C1CC=C(S)C1Br>>OC1=C(Br)C(S)=CC1  31 ± 2
C=C1CN1CS>>C=C1C[NH+]1C[S-]  120 ± 2
C=C(P)COC(C)=O>>C=C(P)COC(=C)O  116 ± 2
C=CCCC(C)P(C)(C)=O>>C=CCCC(C)=P(C)(C)O  170 ± 3
C[C@H]1CCCC(=O)[C@@H]1Br>>CC1CCCC(O)=C1Br  19 ± 3
CC(=O)SC(=O)F>>C=C(O)SC(=O)F  59 ± 2
CC(CCCN)P(C)(C)=O>>CC(CCCN)=P(C)(C)O  170 ± 3
N#CSCC=S>>N#CS/C=C/S  2 ± 2
C=C(CC)PC>>CC/C(C)=P\C  -9 ± 2
COP(=O)(OC)C(C)CCF>>COP(O)(OC)=C(C)CCF  176 ± 3
C=C(N[SiH2]C)OC>>CO/C(C)=N\[SiH2]C  -25 ± 2
CS[C@H](ON)[C@](C)(Cl)CCO>>CS[C-](O[NH3+])C(C)(Cl)CCO  239 ± 3
CC1[SiH2]N=C(OCCl)NC1=N>>CC1[SiH2]NC(OCCl)=NC1=N  1 ± 3
CCC(C)P(C)(C)=O>>CCC(C)=P(C)(C)O  172 ± 2
CC(C)(O)CN=S>>CC(C)(O)/C=N/S  -71 ± 9
CC(CCC(=O)O)C(=O)OO>>C/C(CCC(=O)O)=C(/O)OO  108 ± 2
C=C(P)COC(C)=O>>CC(=O)OCC(C)=P  -11 ± 2
CC#COC(Br)C=S>>CC#CO/C(Br)=C/S  8 ± 2
COCC(C=O)ON>>COC/C(=C\O)ON  25 ± 2